Calculated relative energies of isomers, kcal/mol (gas phase, electronic energies; best shapes found)

CB(O)[C@H](C#N)C[C@@H](C)Cl < CB(O)[C@H](C#N)C[C@H](C)Cl < CB(O)[C@]12C[C@H](Cl)C[C@H]1N2 < CB(O)C(=C=N)CC(C)Cl < CB(O)CC(Cl)CC=C=N
0.0, 1.1 ± 0.7, 17.6 ± 0.7, 19.0 ± 0.7, 30.0 ± 0.7

C/C=C1/CCNC1N < C/C=C(\C=N)CCN < C=C/C(=C\N)CCN
0.0, 7.5 ± 0.6, 8.8 ± 0.6

CC1CC=CN1C < CC/C=C\C=N\C < C/N=C/[C@H]1C[C@@H]1C < C=CC/C=C\NC < CC1=[N+](C)[CH-]CC1
0.0, 7.9 ± 0.5, 14.1 ± 0.5, 15.9 ± 0.5, 30.2 ± 0.5

CC(=O)C(O)=C=O < CC1=C(C=O)OO1 < CC(=O)C1=COO1
0.0, 75.3 ± 0.3, 75.4 ± 0.3

Cc1csc(C(C)C)n1 < CC1=CSC(=C(C)C)N1 < CC1=N[C@]2(C[C@@H]2C)SC1 < CC1=N[C@]2(C[C@H]2C)SC1 < C=C(C=S)/N=C/C(C)C < CC(C)=C=N/C(C)=C\S
0.0, 21.4 ± 0.6, 28.4 ± 0.6, 28.8 ± 0.6, 42.0 ± 0.6, 47.3 ± 0.7

C=C1C(=O)[C@H](C)[C@@]1(C)CCl < C=CC(C)(CCl)C(C)=C=O < C[C@]12C[C@H](C1=O)[C@]2(C)CCl < CC#COC/C=C(/C)CCl
0.0, 7.7 ± 0.7, 20.4 ± 0.7, 42.2 ± 0.7

C=C1CCPC1(O)CC < C/C=C1/CPC1(O)CC < C=C[C@]1(C)P[C@]1(O)CC < C=CC(=C)C(O)(P)CC < CCC(O)(P)C1=CCC1 < C=C[C@]1(C)O[C@@]1(P)CC
0.0, 11.5 ± 0.6, 17.1 ± 0.6, 21.6 ± 0.6, 27.4 ± 0.6, 29.3 ± 0.6

CCC(=O)C/C=C(\N)C#N < CC/C(O)=C\C=C(/N)C#N < CC[C@]1(O)C[C@H]1C(=N)C#N
0.0, 8.8 ± 0.7, 20.4 ± 0.7

C=C(C)CC(=N)F < CC1(C)CC(F)=N1 < CC1(C)N=C1CF < CC1(C)[C@H]2[C@@H](F)N21
0.0, 7.8 ± 0.5, 32.1 ± 0.5, 38.7 ± 0.5

O=P(O)(O)CC(F)F < O=P([O-])([OH2+])CC(F)F < OP(O)(O)=CC(F)F < OP1(O)(O)CC1(F)F
0.0, 33.6 ± 0.6, 36.1 ± 0.6, 63.6 ± 0.6